Isomers, calculated energies in kcal/mol (electronic energies, gas phase; best shapes found; ±0.6 kcal/mol)

CC(CO)C(=N)Cl  0.0
CC(C)/C(Cl)=[NH+]\[O-]  42.7
C[C@H]1C[C@@]1(Cl)NO  50.6

CC[C@H](Cl)/N=C/[C@H](F)P  0.0
CCC(Cl)NCC(F)=P  1.1
CC[C@H](Cl)/N=C\[C@H](F)P  4.8
CC[C@H](Cl)N1C[C@@]1(F)P  14.3
C=[N+]([C-](F)P)C(Cl)CC  41.3